Calculated reaction path (gas phase, no zero-point energy; from a machine-learned potential, ±0.02 eV)

ClC1CNCCN1 → C1=NCCNC1.Cl (loss of hydrogen chloride)

16
reactant, positions in Å
Cl 0.49 0.13 -2.44
C -0.78 0.19 -1.06
C -0.41 1.36 -0.16
N 0.77 1.13 0.64
C 0.67 -0.14 1.36
C 0.36 -1.31 0.44
N -0.84 -1.01 -0.33
H -1.71 0.36 -1.60
H -0.28 2.26 -0.77
H -1.26 1.52 0.51
H 1.58 1.10 0.02
H 1.59 -0.31 1.91
H -0.14 -0.03 2.09
H 0.18 -2.21 1.03
H 1.22 -1.49 -0.21
H -1.13 -1.79 -0.91

16
transition state, 0.96 eV above the reactant
Cl -0.03 -0.56 -3.27
C -0.96 0.26 -0.76
C -0.43 1.43 -0.01
N 0.76 1.15 0.77
C 0.65 -0.13 1.45
C 0.43 -1.29 0.49
N -0.60 -0.94 -0.48
H -1.65 0.38 -1.58
H -0.23 2.21 -0.74
H -1.23 1.80 0.64
H 1.56 1.14 0.15
H 1.54 -0.31 2.04
H -0.19 -0.07 2.15
H 0.12 -2.19 1.01
H 1.34 -1.51 -0.09
H -0.78 -1.60 -1.25

16
product, 0.44 eV relative to the reactant
Cl -1.52 -2.55 -2.78
C -0.75 0.44 -0.80
C -0.37 1.58 0.10
N 0.75 1.30 0.98
C 0.68 -0.08 1.46
C 0.67 -1.08 0.32
N -0.29 -0.75 -0.73
H -1.50 0.63 -1.57
H -0.15 2.45 -0.51
H -1.25 1.85 0.70
H 1.61 1.43 0.48
H 1.51 -0.27 2.13
H -0.24 -0.18 2.05
H 0.42 -2.08 0.68
H 1.65 -1.15 -0.15
H -0.92 -1.80 -1.84

Bond lengths, start to saddle to product (Å; atoms in order): Cl1-C2 1.87, 2.79, 3.67; N7-H16 1.01, 1.02, 1.66; Cl1-H16 2.94, 2.40, 1.34